Calculated start, saddle point and product (gas phase, no zero-point energy; from a machine-learned potential, ±0.03 eV)

CC(C)=C(BO)CCO → CC(C)=C1CCOB1O.[H][H] (loss of hydrogen)

Reactant (Å):
C 0.45 1.80 1.49
C 0.17 0.36 1.17
C -0.18 -0.43 2.40
C 0.25 -0.18 -0.07
B -0.02 -1.69 -0.39
O -1.01 -2.40 0.21
C 0.62 0.61 -1.30
C -0.54 0.64 -2.29
O -0.98 -0.68 -2.60
H 1.28 1.87 2.20
H -0.42 2.24 1.99
H 0.70 2.42 0.63
H 0.64 -0.36 3.12
H -0.38 -1.47 2.19
H -1.06 0.00 2.88
H 0.72 -2.26 -1.15
H -1.04 -3.30 -0.09
H 0.92 1.64 -1.08
H 1.48 0.14 -1.79
H -1.40 1.13 -1.84
H -0.27 1.17 -3.20
H -0.29 -1.12 -3.09

Transition state (Å), 1.21 eV above it:
C 0.87 1.69 1.60
C 0.34 0.36 1.16
C 0.15 -0.62 2.29
C 0.08 0.04 -0.12
B -0.49 -1.32 -0.70
O -1.36 -2.14 -0.01
C 0.26 0.97 -1.30
C -0.77 0.50 -2.33
O -0.91 -0.93 -2.18
H 1.83 1.56 2.10
H 0.19 2.14 2.33
H 1.00 2.39 0.78
H 1.10 -0.78 2.81
H -0.24 -1.57 1.95
H -0.55 -0.21 3.03
H 0.59 -2.05 -1.22
H -1.72 -2.84 -0.56
H 0.11 2.02 -1.06
H 1.26 0.86 -1.72
H -1.75 0.93 -2.12
H -0.50 0.72 -3.35
H 0.12 -1.58 -2.01

Product (Å), at -1.07 eV:
C 0.90 1.57 1.58
C 0.16 0.33 1.17
C -0.07 -0.65 2.29
C -0.26 0.10 -0.08
B -1.01 -1.12 -0.69
O -1.30 -2.32 -0.12
C -0.05 1.02 -1.27
C -1.03 0.50 -2.33
O -1.35 -0.86 -1.99
H 1.88 1.31 1.99
H 0.36 2.09 2.37
H 1.05 2.26 0.75
H 0.88 -0.95 2.73
H -0.60 -1.53 1.96
H -0.64 -0.17 3.09
H 2.05 -1.54 -1.14
H -1.77 -2.89 -0.73
H -0.24 2.07 -1.04
H 0.98 0.94 -1.63
H -1.95 1.07 -2.34
H -0.61 0.50 -3.33
H 2.27 -1.59 -1.85

Changing bonds at start, saddle and product (Å; atoms numbered as listed): B5–H16 1.20, 1.40, 3.12; O9–H22 0.96, 1.23, 3.70; B5–O9 2.61, 1.59, 1.37; H16–H22 2.47, 1.03, 0.74


CN/C=C(\C)[SiH2]C=S → CN/C=C(\C)[SiH]1CS1

Reactant (Å):
C 0.82 -2.26 1.78
N 1.14 -1.17 0.88
C 0.14 -0.57 0.16
C 0.22 0.66 -0.40
C 1.48 1.48 -0.20
Si -1.10 1.37 -1.45
C -2.77 0.51 -1.51
S -3.28 -0.84 -0.78
H 0.27 -1.93 2.66
H 0.21 -2.99 1.25
H 1.73 -2.75 2.09
H 1.88 -0.57 1.18
H -0.74 -1.19 0.03
H 2.35 0.99 -0.65
H 1.39 2.47 -0.65
H 1.69 1.63 0.86
H -0.69 1.49 -2.87
H -1.40 2.76 -1.01
H -3.50 1.03 -2.15

Transition state (Å), 1.39 eV above it:
C 0.83 -2.31 1.69
N 1.05 -1.04 1.03
C 0.11 -0.43 0.29
C 0.23 0.82 -0.25
C 1.50 1.62 -0.04
Si -1.14 1.44 -1.21
C -2.61 0.50 -1.64
S -2.97 -1.11 -1.22
H 0.35 -2.19 2.66
H 0.18 -2.92 1.06
H 1.78 -2.82 1.82
H 1.87 -0.51 1.28
H -0.79 -1.01 0.12
H 2.37 1.10 -0.44
H 1.45 2.60 -0.52
H 1.68 1.80 1.03
H -1.59 0.63 -2.59
H -1.10 2.84 -1.65
H -3.35 1.08 -2.19

Product (Å), at -1.12 eV:
C 1.18 -2.43 1.42
N 1.07 -1.00 1.24
C 0.02 -0.47 0.54
C -0.03 0.79 0.04
C 1.15 1.71 0.21
Si -1.53 1.32 -0.85
C -2.06 0.59 -2.46
S -3.16 0.03 -1.03
H 1.84 -2.64 2.27
H 0.20 -2.83 1.65
H 1.57 -2.94 0.54
H 1.93 -0.49 1.19
H -0.83 -1.14 0.44
H 2.03 1.34 -0.31
H 0.94 2.71 -0.17
H 1.41 1.83 1.27
H -1.49 -0.23 -2.88
H -1.80 2.76 -0.69
H -2.60 1.17 -3.19

Changing bonds at start, saddle and product (Å; atoms numbered as listed): Si6–H17 1.48, 1.66, 2.55; Si6–S8 3.18, 3.13, 2.09; C7–H17 2.67, 1.41, 1.08